Computed reactant, transition state and product (gas phase, electronic energies; ±0.5 kcal/mol)

OC1(S)CNNC1 → O.S=C1CNNC1 (loss of water)

Reactant (Å):
O -0.578 1.331 0.919
C -0.496 0.010 0.427
S -1.765 -1.062 1.164
C 0.950 -0.422 0.637
N 1.662 0.194 -0.476
N 0.779 0.071 -1.608
C -0.609 -0.037 -1.106
H -1.454 1.669 0.719
H -1.440 -0.780 2.432
H 1.339 -0.090 1.596
H 1.027 -1.507 0.559
H 1.734 1.188 -0.294
H 1.037 -0.798 -2.056
H -1.077 -0.962 -1.443
H -1.211 0.804 -1.451

Transition state (Å), 40.9 kcal/mol above it:
O -0.673 1.111 1.136
C -0.495 -0.330 0.477
S -1.704 -1.170 1.463
C 0.986 -0.608 0.607
N 1.607 0.208 -0.429
N 0.655 0.271 -1.521
C -0.663 -0.178 -1.020
H -1.180 1.662 0.522
H -1.422 0.530 1.778
H 1.372 -0.375 1.595
H 1.143 -1.668 0.401
H 1.687 1.156 -0.083
H 0.991 -0.381 -2.215
H -0.953 -1.150 -1.419
H -1.455 0.528 -1.271

Product (Å), at +5.8 kcal/mol:
O -0.500 1.931 1.286
C -0.528 -0.946 0.262
S -1.660 -1.518 1.269
C 0.935 -0.724 0.554
N 1.436 0.112 -0.540
N 0.613 -0.190 -1.682
C -0.726 -0.490 -1.163
H -0.763 2.807 1.571
H -1.121 1.336 1.713
H 1.099 -0.265 1.526
H 1.441 -1.694 0.537
H 1.229 1.077 -0.310
H 1.012 -1.024 -2.095
H -1.250 -1.229 -1.765
H -1.321 0.424 -1.144

Changing bonds at start, saddle and product (Å; atoms numbered as listed): O1-C2 1.41, 1.59, 3.05; S3-H9 1.34, 1.75, 2.94; O1-H9 2.74, 1.14, 0.96